Calculated barriers (gas phase, no zero-point energy; relative to separate molecules; from a machine-learned potential)

# C=C(Cl)N(C)P.FC1(CS)CN1

| product | barrier (kcal/mol) |
|---|---|
| CN(P)[C@](C)(Cl)SC[C@]1(F)CN1 | 26 ± 1 |
| CN(P)[C@](C)(Cl)N1C[C@@]1(F)CS | 45 ± 1 |
| CN(P)[C@H](Cl)CSC[C@]1(F)CN1 | 61 ± 2 |
| CN(P)[C@H](Cl)CN1C[C@@]1(F)CS | 82 ± 1 |